Easiest reactions found, calculated (gas phase, no zero-point energy; relative to the pair in contact; products in contact; ±3 kJ/mol)

C=[NH2+].FCCc1ccccc1
→ FCCC1=C[C@H]2C=C[C@@H]1[NH2+]C2: activation energy 102 kJ/mol, reaction energy 39 kJ/mol
→ FCCC1=C[C@H]2C=C[C@@H]1C[NH2+]2: activation energy 129 kJ/mol, reaction energy 47 kJ/mol
→ C1=CC2(C=C[CH+]1)CC2.NCF: activation energy 151 kJ/mol, reaction energy 106 kJ/mol
→ C=[NH+]C1C=CC=C(CCF)C1: activation energy 190 kJ/mol, reaction energy 75 kJ/mol
→ [NH2+]=CC1C=C(CCF)C=CC1: activation energy 315 kJ/mol, reaction energy 33 kJ/mol

CC(=O)OC(=O)CCCl.C[O-]
→ C=C([O-])OC(=O)CCCl.CO: activation energy 6 kJ/mol, reaction energy -54 kJ/mol